Computed reactions, easiest found (gas phase, no zero-point energy; relative to separate molecules; machine-learned potential, ±2 kcal/mol)

reaction, reaction energy, barrier (kcal/mol)
C[C@H]1O[C@@]1(F)Br.N=CC#CN=S -> CC1([SH+]N=C=C=C[NH-])OC1(F)Br | -3.9 | 35.8